Substituent effects on [R]C1C=CCCC1 (retro-[4+2] cycloaddition), calculated (gas phase, no zero-point energy; closed-shell steps only; lowest routes found)

R = 4-aminophenyl: Nc1ccc(C2C=CCCC2)cc1 → C=C.C=C/C=C/c1ccc(N)cc1

barrier, kcal/mol
Nc1ccc(C2C=CCCC2)cc1 → C=C.C=C/C=C/c1ccc(N)cc1: 62.3 ± 0.9
Fc1ccc(C2C=CCCC2)cc1 → C=C.C=C/C=C/c1ccc(F)cc1: 62.7 ± 0.9
C#CC1C=CCCC1 → C#C/C=C/C=C.C=C: 62.8 ± 0.3
C=CC1C=CCCC1 → C=C.C=C/C=C/C=C: 63.4 ± 0.3
CC(=O)CC1C=CCCC1 → C=C.C=C/C=C/CC(C)=O: 67.4 ± 0.5
FCC1C=CCCC1 → C=C.C=C/C=C/CF: 67.5 ± 0.6
FC(F)(F)OC1C=CCCC1 → C=C.C=C/C=C/OC(F)(F)F: 68.4 ± 0.8
FC(F)(F)C1C=CCCC1 → C=C.C=C/C=C/C(F)(F)F: 68.5 ± 0.7